Lowest calculated barriers found (electronic energies, gas phase; reactants and products apart; closed-shell steps only)

reactant: CN1C(O)=CC1Cl
product: C/N=C(O)/C=C/Cl
barrier: 24 ± 1 kcal/mol
reaction energy: -22 ± 1 kcal/mol

reactant: CN1C(O)=CC1Cl
product: CN1C=CC1=O.Cl
barrier: 41 ± 1 kcal/mol
reaction energy: 4 ± 1 kcal/mol

reactant: CN1C(O)=CC1Cl
product: CNC(Cl)C=C=O
barrier: 51 ± 1 kcal/mol
reaction energy: -17 ± 1 kcal/mol

reactant: CN1C(O)=CC1Cl
product: CN1C(=O)CC1Cl
barrier: 56 ± 1 kcal/mol
reaction energy: -35 ± 1 kcal/mol

* * *

reactant: CCOC[C@@](C)(S)[C@@H](C)O
product: C=C(COCC)C(C)O.S
barrier: 71 ± 1 kcal/mol
reaction energy: 24 ± 1 kcal/mol

reactant: CCOC[C@@](C)(S)[C@@H](C)O
product: CCO/C=C(\C)C(C)O.S
barrier: 72 ± 1 kcal/mol
reaction energy: 22 ± 1 kcal/mol

reactant: CCOC[C@@](C)(S)[C@@H](C)O
product: CC(O)C(C)(C)S.CC=O
barrier: 91 ± 1 kcal/mol
reaction energy: 6 ± 1 kcal/mol

reactant: CCOC[C@@](C)(S)[C@@H](C)O
product: CC=O.CCOCC(C)S
barrier: 93 ± 1 kcal/mol
reaction energy: 17 ± 1 kcal/mol

* * *

reactant: CNCC([SiH2]O)C(=O)F
product: C=NC.O[SiH2]/C=C(/O)F
barrier: 44 ± 1 kcal/mol
reaction energy: 43 ± 1 kcal/mol

reactant: CNCC([SiH2]O)C(=O)F
product: CNCC(=C=O)[SiH2]O.F
barrier: 58 ± 1 kcal/mol
reaction energy: 27 ± 1 kcal/mol

reactant: CNCC([SiH2]O)C(=O)F
product: O=C(F)CCNC[SiH2]O
barrier: 76 ± 1 kcal/mol
reaction energy: 7 ± 1 kcal/mol

reactant: CNCC([SiH2]O)C(=O)F
product: CNCC(F)[SiH2]O.[C-]#[O+]
barrier: 98 ± 1 kcal/mol
reaction energy: 28 ± 1 kcal/mol

* * *

reactant: O=C(O)OOC(Cl)Cl
product: O=C(Cl)Cl.O=C(O)O
barrier: 31 ± 1 kcal/mol
reaction energy: -70 ± 1 kcal/mol

* * *

reactant: C/C=C(\CC)O/C=C/N
product: CC=C=CC.NCC=O
barrier: 62 ± 1 kcal/mol
reaction energy: 21 ± 1 kcal/mol

* * *

reactant: C=C(CC)CCC(=O)F
product: C/C=C1/CCC(O)(F)C1
barrier: 55 ± 1 kcal/mol
reaction energy: 1 ± 1 kcal/mol

reactant: C=C(CC)CCC(=O)F
product: C=C(CC)COC(=C)F
barrier: 56 ± 1 kcal/mol
reaction energy: 33 ± 1 kcal/mol

reactant: C=C(CC)CCC(=O)F
product: CC[C@@]1(C)C[C@H]1C(=O)F
barrier: 66 ± 1 kcal/mol
reaction energy: 3 ± 1 kcal/mol

reactant: C=C(CC)CCC(=O)F
product: CCC1=CCC(O)(F)C1
barrier: 70 ± 1 kcal/mol
reaction energy: 0 ± 1 kcal/mol

reactant: C=C(CC)CCC(=O)F
product: C=C(CC)CCF.[C-]#[O+]
barrier: 94 ± 1 kcal/mol
reaction energy: 21 ± 1 kcal/mol

reactant: C=C(CC)CCC(=O)F
product: CCC1=COC(F)CC1
barrier: 103 ± 1 kcal/mol
reaction energy: 7 ± 1 kcal/mol

* * *

reactant: CC1=CC(C)=NC(C)(C)O1
product: CC(=O)/C=C(/C)N=C(C)C
barrier: 18 ± 1 kcal/mol
reaction energy: 8 ± 1 kcal/mol

reactant: CC1=CC(C)=NC(C)(C)O1
product: CC1=CC(C)(C)OC(C)=N1
barrier: 65 ± 1 kcal/mol
reaction energy: -1 ± 1 kcal/mol

reactant: CC1=CC(C)=NC(C)(C)O1
product: C=C(C)N/C(C)=C\C(C)=O
barrier: 66 ± 1 kcal/mol
reaction energy: 7 ± 1 kcal/mol

reactant: CC1=CC(C)=NC(C)(C)O1
product: CC1=C[C@@H](C)O[C@]2(C)CN12
barrier: 75 ± 2 kcal/mol
reaction energy: 32 ± 1 kcal/mol

reactant: CC1=CC(C)=NC(C)(C)O1
product: C=C(O)/C=C(/C)N=C(C)C
barrier: 81 ± 1 kcal/mol
reaction energy: 19 ± 1 kcal/mol

reactant: CC1=CC(C)=NC(C)(C)O1
product: CC1=C2C(C)N2C(C)(C)O1
barrier: 112 ± 2 kcal/mol
reaction energy: 59 ± 1 kcal/mol

* * *

reactant: CC/C(S)=C\Br.NC(N)C(N)F
product: CC[C@@H](S)[C@@H](Br)N[C@H](F)C(N)N
barrier: 63 ± 1 kcal/mol
reaction energy: -20 ± 1 kcal/mol